[1,3] shift of a group, calculated (electronic energies, gas phase; closed-shell steps only; machine-learned potential)

barrier, reaction energy in kcal/mol
C/C(Br)=N/C1CO1 | CC1(Br)N=CCO1 | 49.0 ± 0.5 | -24.1 ± 0.5
C=CC(O)PO | O/C=C\CPO | 38.9 ± 0.4 | -4.6 ± 0.4
COC(=C=C=S)CN | CC(=C=S)C(=O)CN | 51.2 ± 0.6 | -29.6 ± 0.6
NC1(C(Br)=C=O)CC1 | NC(=O)C(Br)=C1CC1 | 45.5 ± 0.6 | -15.7 ± 0.6
O=C(Cl)C(P)(CF)N=C=S | O=C(Cl)/C(CF)=N/C(P)=S | 51.2 ± 0.7 | 15.3 ± 0.7
O=C(Cl)SC1C=N1 | O=C(Cl)SN1C=C1 | 65.0 ± 0.5 | 40.8 ± 0.5
C#CC(Cl)(CN)CBr | NCC=C=C(Cl)CBr | 63.8 ± 0.6 | 0.4 ± 0.6
CC(=C=N)O[SiH3] | CC(=O)C(=N)[SiH3] | 40.6 ± 0.4 | -3.2 ± 0.4
O=C1CNC(=O)S1 | O=C1NCC(=S)O1 | 69.3 ± 0.5 | 8.6 ± 0.5
CC1CCC(Cl)=C=N1 | C[C@H]1CC[C@]1(Cl)C#N | 26.2 ± 2.1 | -36.7 ± 0.6